Computed reactions, easiest found (electronic energies, gas phase; closed-shell steps only; ±0.8 kcal/mol)

product, barrier, reaction energy (kcal/mol)

From CCC1=NC(=N)C(CNN)=N1
CCC1=N/C(=C\NN)C(N)=N1	50	-18
CCC1=NC(=N)/C(=C/NN)N1	52	-9
CCC1=N/C(=C/NN)C(N)=N1	54	-13
CCC(=N)/N=C(\C#N)CNN	70	+11